[R]C(C)=C=O with hydrogen cyanide (addition): computed barriers against R (gas phase, no zero-point energy; relative to separate molecules; lowest routes found; ±3 kJ/mol)

R = carbamoyl: C#N.CC(=C=O)C(N)=O → C=NC(=O)C(=C)C(N)=O

| R | barrier (kJ/mol) | reaction energy (kJ/mol) |
|---|---|---|
| chloro | 169 | -68 |
| carbamoyl | 170 | -50 |
| acetoxy | 173 | -94 |
| ethyl | 176 | -62 |
| isopropyl | 176 | -60 |
| H | 183 | -51 |
| 4-pyridyl | 188 | -43 |